Calculated start, saddle point and product (electronic energies, gas phase; ±0.6 kcal/mol)

C[C@H]1O/C1=N\[C@@H](O)F → C[C@H]1C(=O)N1[C@@H](O)F ([1,3] shift of a group)

Start (Å)
C 1.3 -0.9 -1.9
C -0.1 -0.4 -1.5
O -0.8 -1.1 -0.4
C -0.4 0.1 -0.2
N -0.4 1.0 0.7
C -0.9 0.7 1.9
O 0.0 0.9 2.9
F -2.0 1.5 2.1
H 1.8 -0.1 -2.4
H 1.8 -1.1 -1.0
H 1.2 -1.8 -2.5
H -0.8 -0.1 -2.3
H -1.3 -0.4 2.0
H 0.5 1.7 2.7

Saddle point (Å), 29.8 kcal/mol above the start
C 1.3 -0.3 -1.9
C -0.1 -0.2 -1.5
O -1.3 -1.6 -0.2
C -0.6 -0.6 -0.2
N -0.1 0.3 0.7
C -0.9 0.4 1.9
O -0.1 0.6 3.0
F -1.7 1.5 1.8
H 1.6 0.5 -2.7
H 2.0 -0.1 -1.0
H 1.5 -1.3 -2.3
H -0.8 -0.1 -2.3
H -1.5 -0.5 2.1
H 0.6 1.2 2.7

Product (Å), -2.7 kcal/mol from the start
C 1.3 -0.1 -1.6
C -0.0 -0.3 -0.9
O -0.9 -2.5 0.2
C -0.4 -1.4 -0.0
N -0.1 -0.2 0.6
C -1.0 0.6 1.4
O -0.3 1.2 2.4
F -1.5 1.5 0.5
H 1.5 0.9 -1.6
H 2.1 -0.7 -1.0
H 1.3 -0.6 -2.6
H -0.9 0.1 -1.4
H -1.8 -0.0 1.8
H 0.6 1.4 2.2

Bond lengths, start to saddle to product (Å; atoms in order): C2-O3 1.52, 2.24, 2.58; C2-N5 2.60, 2.28, 1.53